Computed reactions, easiest found (gas phase, electronic energies; reactants and products apart; ±0.4 kcal/mol)

**CC=C=O.[SiH4]**
- CC([SiH3])C=O: energy change -30.6 kcal/mol; activation energy 27.6 kcal/mol  (addition)
- C/C=C/O[SiH3]: energy change -43.4 kcal/mol; activation energy 30.4 kcal/mol  (addition)
- CC([SiH3])=C=O.[H][H]: energy change -2.0 kcal/mol; activation energy 59.3 kcal/mol